Computed activation energies (electronic energies, gas phase; relative to separate molecules; closed-shell steps only; machine-learned potential)

O=CC1C=CNC=C1

| product | barrier (eV) |
|---|---|
| [O-]C=C1C=C[NH2+]C=C1 | 2.17 ± 0.02 |
| C=O.c1ccncc1 | 2.89 ± 0.03 |
| [O-]/C=C1/C=C[NH+]=CC1 | 2.94 ± 0.09 |
| O=C[C@H]1[C@H]2C=NC[C@@H]12 | 3.20 ± 0.03 |
| O=C[C@H]1[C@@H]2C=NC[C@H]12 | 3.20 ± 0.02 |
| OC1C2C=CN1C=C2 | 3.64 ± 0.02 |

* * *

N#CC(=O)CS.NN1C=CC1O

| product | barrier (eV) |
|---|---|
| N#C[C@](O)(CS)[C@@H]1C=C(O)N1N | 1.30 ± 0.04 |

* * *

N=CC(F)C1=CCCO1

| product | barrier (eV) |
|---|---|
| C/C=C\C(=O)C(F)C=N | 2.80 ± 0.03 |
| N/C=C(/F)C1=CCCO1 | 2.96 ± 0.03 |
| F.N=C=CC1=CCCO1 | 3.14 ± 0.03 |
| N=CC(F)C1=C[CH-]C[OH+]1 | 3.63 ± 0.03 |
| F[C@H]1C=N[C@@H]2CCO[C@@H]12 | 4.24 ± 0.03 |

* * *

BC(S)(C#CC)CCl

| product | barrier (eV) |
|---|---|
| BCl.C=C(S)C#CC | 0.89 ± 0.02 |

* * *

C=C(C=O)C(O)/C=C/N

| product | barrier (eV) |
|---|---|
| C=C=CO.N/C=C/C=O | 2.22 ± 0.03 |
| C[C@@]1(C=O)[C@@H](O)[C@H]1[C]N | 2.68 ± 0.03 |
| C=C1COC(N)C=C1O | 2.80 ± 0.03 |
| C=C(C=O)C=O.C=CN | 2.99 ± 0.03 |

* * *

O=NP1CNCO1

| product | barrier (eV) |
|---|---|
| C=NCO/P=N\O | 1.13 ± 0.09 |
| C=NCP(O)N=O | 1.43 ± 0.09 |
| [O-][NH+]=P1=CNCO1 | 1.88 ± 0.09 |
| O=CNC/P=N\O | 1.98 ± 0.09 |
| O=NC1NCOP1 | 2.97 ± 0.09 |

* * *

CN1C/C1=N\Cl.NC1C/C1=C\O

| product | barrier (eV) |
|---|---|
| CN1C[C@]1(NCl)[C@@]1(C=O)C[C@@H]1N | 0.63 ± 0.04 |

* * *

CC(C)/C(=C/Br)C(=O)N(C)C

| product | barrier (eV) |
|---|---|
| CC(C)C1(CBr)CN(C)C1=O | 4.08 ± 0.03 |
| C[C@H]1C[C@@H](Br)/C1=C(\O)N(C)C | 4.55 ± 0.04 |

* * *

O=C(O)C1C=CNC=C1

| product | barrier (eV) |
|---|---|
| C1=CCNC=C1.O=C=O | 2.40 ± 0.03 |
| [O-]/C(O)=C1/C=C[NH+]=CC1 | 3.04 ± 0.09 |
| O=C(O)[C@H]1[C@H]2C=NC[C@H]21 | 3.14 ± 0.03 |
| C1=CNC=CC1.O=C=O | 3.16 ± 0.03 |

* * *

BO[C@H](N)[C@]1(Cl)CCO1

| product | barrier (eV) |
|---|---|
| BO/C(N)=C1/CCO1.Cl | 1.88 ± 0.03 |
| BOC(N)C(=O)Cl.C=C | 2.64 ± 0.03 |
| BOC(N)C(=C)Cl.C=O | 2.85 ± 0.09 |

* * *

NNC(O)(Cl)C#CF

| product | barrier (eV) |
|---|---|
| Cl.NNC(=O)C#CF | 0.53 ± 0.02 |
| Cl.N/N=C(/O)C#CF | 0.84 ± 0.02 |
| NNC(O)=C=C(F)Cl | 1.73 ± 0.02 |
| C#CF.NNC(=O)Cl | 2.54 ± 0.02 |

* * *

CC1(C)CC(=O)CO1

| product | barrier (eV) |
|---|---|
| CC1(C)C[C@H]2O[C@H]2O1 | 2.78 ± 0.01 |
| C=C(C)CC(=O)CO | 2.84 ± 0.01 |
| CC(C)=CC(=O)CO | 3.07 ± 0.01 |
| C=C(O)COC(=C)C | 3.15 ± 0.02 |
| CC1(C)C=C(O)CO1 | 3.37 ± 0.02 |
| CC1(C)CC(O)=CO1 | 3.48 ± 0.01 |
| C[C@@]12C[C@@](O)(CO1)C2 | 4.15 ± 0.02 |